Computed barriers and reaction energies (gas phase, no zero-point energy; products in contact; from a machine-learned potential)

reactant: C[C:3]1([SiH3:4])[CH2:1][OH+:2]1
product: C[C:3]([CH2:1][SiH3:4])=[OH+:2]
bonds: broken C1–O2, C3–Si4; formed C1–Si4
barrier: 27.3 ± 0.4 kcal/mol
reaction energy: -38.8 ± 0.4 kcal/mol

reactant: CC1([SiH3:2])C[OH+:1]1
product: CC12C[O+:1]1[SiH2:2]2.[H:3][H:4]
bonds: broken O1–H3, Si2–H4; formed O1–Si2, H3–H4
barrier: 35.8 ± 0.3 kcal/mol
reaction energy: +13.8 ± 0.3 kcal/mol

reactant: C[C:3]1([SiH3])[CH2:1][OH+:2]1
product: C/[C:3]([SiH3])=[O+:2]/[CH3:1]
bonds: broken C1–C3, O2–H4; formed C1–H4
barrier: 60.1 ± 0.4 kcal/mol
reaction energy: -16.1 ± 0.3 kcal/mol

reactant: C[C:2]1(C[NH2:3])C[OH+:1]1
product: C[C:2]1(C[OH:1])C[NH2+:3]1
bonds: broken O1–C2; formed C2–N3
barrier: 8.9 ± 0.4 kcal/mol
reaction energy: -31.4 ± 0.4 kcal/mol

reactant: C[C:2]1([CH2:3]N)C[OH+:1]1
product: C[CH:2](C[OH:1])[CH:3]=[NH2+]
bonds: broken O1–C2, C3–H4; formed C2–H4
barrier: 9.7 ± 0.4 kcal/mol
reaction energy: -43.1 ± 0.4 kcal/mol

reactant: CC1(C[NH2:3])[CH2:1][OH+:2]1
product: CC1([OH:2])C[NH2+:3][CH2:1]1
bonds: broken C1–O2; formed C1–N3
barrier: 26.2 ± 0.4 kcal/mol
reaction energy: -32.2 ± 0.4 kcal/mol

reactant: C[C:3]1([CH2:4]N)[CH2:1][OH+:2]1
product: C[C:3]([CH2:1][CH2:4]N)=[OH+:2]
bonds: broken C1–O2, C3–C4; formed C1–C4
barrier: 33.6 ± 0.4 kcal/mol
reaction energy: -29.2 ± 0.4 kcal/mol

reactant: C[C:3]1([Cl:4])[CH2:1][OH+:2]1
product: C[C:3]([CH2:1][Cl:4])=[OH+:2]
bonds: broken C1–O2, C3–Cl4; formed C1–Cl4
barrier: 28.6 ± 0.4 kcal/mol
reaction energy: -31.1 ± 0.4 kcal/mol

reactant: C[C:2]1([Cl:3])C[OH+:1]1
product: C[C:2]1=[O+:1]C1.[ClH:3]
bonds: broken O1–H4, C2–Cl3; formed Cl3–H4
barrier: 37.5 ± 0.4 kcal/mol
reaction energy: +10.1 ± 0.4 kcal/mol

reactant: C[C:2]1([N+]([O-])=[O:3])C[OH+:1]1
product: C[C:2]1(C[OH:1])[N+](=O)[O:3]1
bonds: broken O1–C2; formed C2–O3
barrier: 18.8 ± 0.5 kcal/mol
reaction energy: +7.0 ± 0.5 kcal/mol

reactant: C[C:3]1([N+:4](=O)[O-:5])[CH2:1][OH+:2]1
product: C[C:3]([CH2:1][O:5][N:4]=O)=[OH+:2]
bonds: broken C1–O2, C3–N4; formed C1–O5
barrier: 23.7 ± 0.5 kcal/mol
reaction energy: -40.7 ± 0.5 kcal/mol

reactant: C[C:3]1([N+:4](=O)[O-])[CH2:1][OH+:2]1
product: C[C:3]([CH2:1][N+:4](=O)[O-])=[OH+:2]
bonds: broken C1–O2, C3–N4; formed C1–N4
barrier: 33.0 ± 0.5 kcal/mol
reaction energy: -34.5 ± 0.5 kcal/mol

reactant: O=[N+]([C:2]1([CH3:3])C[OH+:1]1)[O-:4]
product: O=[N+]([C:2](C[OH:1])=[CH2:3])[OH:4]
bonds: broken O1–C2, C3–H5; formed O4–H5
barrier: 35.0 ± 0.5 kcal/mol
reaction energy: -16.1 ± 0.5 kcal/mol

reactant: O=[N+]([O-])[C:3]1([CH3:4])[CH2:1][OH+:2]1
product: O=[N+]([O-])[C:3]([CH2:1][CH3:4])=[OH+:2]
bonds: broken C1–O2, C3–C4; formed C1–C4
barrier: 58.8 ± 2.1 kcal/mol
reaction energy: -14.8 ± 0.5 kcal/mol

reactant: CC1(C=[O:2])C[OH+:1]1
product: CC1(C=[OH+:2])C[O:1]1
bonds: broken O1–H3; formed O2–H3
barrier: 4.2 ± 0.2 kcal/mol
reaction energy: 0.0 ± 0.2 kcal/mol

reactant: C[C:3]1([F:4])[CH2:1][OH+:2]1
product: C[C:3]([CH2:1][F:4])=[OH+:2]
bonds: broken C1–O2, C3–F4; formed C1–F4
barrier: 34.4 ± 0.4 kcal/mol
reaction energy: -25.0 ± 0.3 kcal/mol

reactant: C[C:2]1([F:3])C[OH+:1]1
product: C[C:2]1=[O+:1]C1.[FH:3]
bonds: broken O1–H4, C2–F3; formed F3–H4
barrier: 42.8 ± 0.4 kcal/mol
reaction energy: +4.4 ± 0.3 kcal/mol